Computed reactions, easiest found (gas phase, electronic energies; reactants and products apart; closed-shell steps only; machine-learned potential, ±0.03 eV)

CC(CCl)C(=C=S)CN

| product | barrier (eV) | reaction energy (eV) |
|---|---|---|
| C=N.CC(C#CS)CCl | 1.70 | 1.60 |
| C=CCCl.NCC#CS | 2.57 | 1.79 |
| C=C(C)C(=C=S)CN.Cl | 2.63 | 0.58 |
| C/C=C\Cl.NCC#CS | 2.68 | 1.69 |
| C=N.CC(C=C=S)CCl | 3.13 | 1.03 |

C=C=C=C(C)CON

| product | barrier (eV) | reaction energy (eV) |
|---|---|---|
| C=C=CC(=C)C.N=O | 1.86 | 0.56 |
| C[C-]1C#CC[NH2+]OC1 | 2.48 | 2.28 |
| C=C=C=C(C)C=O.N | 2.78 | -1.64 |

BC[C@@](C)(CO)[C@@H](C)C=O

| product | barrier (eV) | reaction energy (eV) |
|---|---|---|
| BC[C@@]1(C)CO[C@H](O)[C@@H]1C | 1.45 | -0.40 |
| BCC(C)(CC)COC=O | 3.43 | -0.63 |
| BCC(C)(CC)CO.[C-]#[O+] | 3.53 | -0.04 |

CC[C@@H]1S[C@H]1P.NC(N)=C(O)S

| product | barrier (eV) | reaction energy (eV) |
|---|---|---|
| CC[C@@H]1S[C@H]1P[C@@](O)(S)C(N)N | 2.48 | -0.79 |

CP[C@@]12OC[C@@H](C=NO1)C2=O

| product | barrier (eV) | reaction energy (eV) |
|---|---|---|
| C/P=C1\OCC(/C=N\O)C1=O | 2.01 | -0.20 |
| C/P=C1/OCC(/C=N\O)C1=O | 2.04 | -0.12 |
| C/P=C1/ON=CC(CO)C1=O | 2.67 | 0.04 |
| CPC12OCC(=C1O)C=NO2 | 3.54 | 2.30 |

C[C@@]12BN[C@@H]1[C@](C#N)(OP)O2

| product | barrier (eV) | reaction energy (eV) |
|---|---|---|
| C[C@@]12BN[C@@H]1[C@@]1([C]NPO1)O2 | 2.43 | 0.72 |